Calculated start, saddle point and product (electronic energies, gas phase; machine-learned potential, ±0.7 kcal/mol)

N=C/C(C(=S)C#CF)=C(\O)Cl → N/C=C(\C(=O)Cl)C(=S)C#CF ([1,5] hydrogen shift)

14
reactant, positions in Å
N 1.19 -1.85 -1.63
C 0.83 -1.47 -0.46
C 0.13 -0.20 -0.11
C 0.70 0.55 0.99
S 2.21 0.19 1.52
C -0.04 1.57 1.66
C -0.58 2.42 2.32
F -1.18 3.32 2.99
C -1.00 0.09 -0.82
O -1.51 -0.68 -1.78
Cl -1.94 1.50 -0.65
H 1.02 -1.11 -2.31
H 1.02 -2.15 0.37
H -0.99 -1.50 -1.84

14
transition state, 21.7 kcal/mol above the reactant
N 0.55 -2.08 -1.57
C 0.77 -1.36 -0.46
C 0.25 -0.07 -0.20
C 0.75 0.64 0.97
S 2.31 0.40 1.44
C -0.08 1.48 1.76
C -0.71 2.17 2.51
F -1.41 2.92 3.27
C -0.88 0.26 -1.00
O -1.28 -0.47 -1.94
Cl -1.84 1.65 -0.68
H 0.79 -1.54 -2.41
H 1.23 -1.86 0.38
H -0.58 -1.47 -1.83

14
product, -28.8 kcal/mol relative to the reactant
N 0.52 -1.86 -1.67
C 0.84 -1.09 -0.64
C 0.16 0.04 -0.20
C 0.67 0.71 0.99
S 2.26 0.69 1.42
C -0.26 1.32 1.88
C -1.00 1.80 2.70
F -1.79 2.32 3.55
C -0.98 0.47 -1.00
O -1.47 -0.16 -1.90
Cl -1.59 2.10 -0.70
H 1.09 -2.65 -1.89
H 1.72 -1.37 -0.08
H -0.29 -1.63 -2.22

Bond lengths, start to saddle to product (Å; atoms in order): O10–H14 0.97, 1.22, 1.91; N1–H14 2.22, 1.31, 1.01


C=C1CC=C(C)C=N1 → C=C1C=CC(C)=CN1 ([1,5] hydrogen shift)

17
reactant, positions in Å
C 1.36 2.53 -0.28
C 0.88 1.35 0.12
C 1.49 0.03 -0.24
C 0.44 -1.00 -0.50
C -0.77 -0.88 0.06
C -1.87 -1.88 -0.08
C -1.00 0.30 0.91
N -0.27 1.35 0.95
H 0.90 3.45 0.07
H 2.20 2.59 -0.95
H 2.15 0.16 -1.10
H 2.12 -0.31 0.59
H 0.69 -1.87 -1.10
H -2.75 -1.42 -0.55
H -1.56 -2.72 -0.70
H -2.19 -2.26 0.89
H -1.89 0.30 1.54

17
transition state, 54.2 kcal/mol above the reactant
C 1.07 2.54 -0.52
C 0.94 1.33 0.01
C 1.53 0.02 -0.28
C 0.55 -0.96 -0.53
C -0.72 -0.81 0.00
C -1.84 -1.77 -0.25
C -0.78 0.15 1.02
N 0.22 1.04 1.23
H 0.57 3.39 -0.08
H 1.68 2.69 -1.40
H 2.54 -0.09 -0.65
H 1.28 0.12 1.20
H 0.82 -1.89 -1.02
H -2.55 -1.37 -0.97
H -1.47 -2.71 -0.64
H -2.40 -1.98 0.67
H -1.50 0.04 1.82

17
product, -8.2 kcal/mol relative to the reactant
C 1.87 2.32 0.13
C 1.03 1.27 0.04
C 1.08 0.27 -1.02
C 0.23 -0.77 -1.06
C -0.79 -0.96 -0.05
C -1.72 -2.13 -0.11
C -0.84 -0.03 0.93
N 0.02 1.04 0.97
H 1.80 3.04 0.93
H 2.64 2.45 -0.62
H 1.84 0.40 -1.77
H -0.07 1.69 1.73
H 0.31 -1.49 -1.86
H -2.34 -2.09 -1.00
H -1.17 -3.07 -0.13
H -2.38 -2.15 0.76
H -1.56 -0.07 1.74

Bond lengths, start to saddle to product (Å; atoms in order): C3–H12 1.10, 1.50, 3.30; N8–H12 2.94, 1.40, 1.00